Lowest calculated barriers found (gas phase, electronic energies; reactants and products apart; closed-shell steps only)

reactant: CO[C@H]1C[C@]1(F)[SiH2]N
product: CO[C@H]1C[C@H]1[Si@H](N)F
barrier: 47.2 ± 0.6 kcal/mol
reaction energy: -66.0 ± 0.6 kcal/mol

reactant: CO[C@H]1C[C@]1(F)[SiH2]N
product: CO/C(C)=C(\F)[SiH2]N
barrier: 66.7 ± 0.6 kcal/mol
reaction energy: -14.0 ± 0.6 kcal/mol

reactant: CO[C@H]1C[C@]1(F)[SiH2]N
product: COC(C)/C(F)=[SiH]/N
barrier: 66.9 ± 2.1 kcal/mol
reaction energy: 11.6 ± 0.6 kcal/mol

reactant: CO[C@H]1C[C@]1(F)[SiH2]N
product: COC1C/C1=[SiH]/N.F
barrier: 83.1 ± 0.6 kcal/mol
reaction energy: 31.1 ± 0.6 kcal/mol


reactant: C#CC1C(N)=C1N=C=O
product: C#C/C=C(\[C]N)N=C=O
barrier: 23.8 ± 0.6 kcal/mol
reaction energy: -4.2 ± 0.6 kcal/mol

reactant: C#CC1C(N)=C1N=C=O
product: NC1=C=NC(=O)C=C=C1
barrier: 25.5 ± 0.6 kcal/mol
reaction energy: -3.6 ± 0.6 kcal/mol

reactant: C#CC1C(N)=C1N=C=O
product: C#CC1C(=N)/C1=N\C=O
barrier: 52.0 ± 0.7 kcal/mol
reaction energy: 21.5 ± 0.6 kcal/mol

reactant: C#CC1C(N)=C1N=C=O
product: C#CC1=C(N)C/1=N/C=O
barrier: 57.8 ± 0.7 kcal/mol
reaction energy: -0.7 ± 0.6 kcal/mol

reactant: C#CC1C(N)=C1N=C=O
product: C#CCC(=C=N)N=C=O
barrier: 77.2 ± 0.6 kcal/mol
reaction energy: -19.9 ± 0.6 kcal/mol


reactant: COC(C)(CF)N=S
product: C/C(CF)=N/S.C=O
barrier: 33.8 ± 2.1 kcal/mol
reaction energy: -6.7 ± 2.1 kcal/mol

reactant: COC(C)(CF)N=S
product: C=[O+]C(C)(CF)N[S-]
barrier: 37.6 ± 2.1 kcal/mol
reaction energy: 23.9 ± 2.1 kcal/mol

reactant: COC(C)(CF)N=S
product: COCC(C)(F)N=S
barrier: 75.8 ± 2.1 kcal/mol
reaction energy: -2.4 ± 2.1 kcal/mol


reactant: C#CS/C(N=O)=C(/C)N
product: C#CSC1=NOC1(C)N
barrier: 16.1 ± 0.6 kcal/mol
reaction energy: -0.4 ± 0.6 kcal/mol

reactant: C#CS/C(N=O)=C(/C)N
product: C#CS/C(=N/O)C(=C)N
barrier: 18.3 ± 0.6 kcal/mol
reaction energy: -5.4 ± 0.6 kcal/mol

reactant: C#CS/C(N=O)=C(/C)N
product: C/C(N)=C1\[N-]OC=C=[S+]1
barrier: 33.6 ± 0.6 kcal/mol
reaction energy: 20.5 ± 2.1 kcal/mol

reactant: C#CS/C(N=O)=C(/C)N
product: C=C=[S+]/C(=N/[O-])C(=C)N
barrier: 48.3 ± 0.6 kcal/mol
reaction energy: 38.7 ± 2.1 kcal/mol


reactant: CP(C)C1(C)CSC1=O
product: C=C(C)P(C)C.O=C=S
barrier: 53.3 ± 0.7 kcal/mol
reaction energy: 5.1 ± 0.6 kcal/mol

reactant: CP(C)C1(C)CSC1=O
product: C=S.CC(=C=O)P(C)C
barrier: 65.7 ± 0.6 kcal/mol
reaction energy: 44.9 ± 0.6 kcal/mol

reactant: CP(C)C1(C)CSC1=O
product: CP(C)CC1(C)SC1=O
barrier: 67.5 ± 0.6 kcal/mol
reaction energy: 15.1 ± 0.6 kcal/mol

reactant: CP(C)C1(C)CSC1=O
product: CP(C)C1(CS)CC1=O
barrier: 87.0 ± 0.6 kcal/mol
reaction energy: 40.0 ± 0.6 kcal/mol

reactant: CP(C)C1(C)CSC1=O
product: C=C(C(=O)SC)P(C)C
barrier: 100.3 ± 0.6 kcal/mol
reaction energy: 9.9 ± 0.7 kcal/mol


reactant: C/N=C/P.FCS
product: C/N=C/P.C=S.F
barrier: 17.4 ± 0.5 kcal/mol
reaction energy: 14.2 ± 0.5 kcal/mol


reactant: CCC(C)(S)/N=C/O
product: CCC(C)([S-])/[NH+]=C/O
barrier: 36.1 ± 0.6 kcal/mol
reaction energy: 30.3 ± 0.6 kcal/mol

reactant: CCC(C)(S)/N=C/O
product: CCC(C)(S)NC=O
barrier: 36.2 ± 0.6 kcal/mol
reaction energy: -9.3 ± 0.6 kcal/mol

reactant: CCC(C)(S)/N=C/O
product: C/C(S)=N\CO.C=C
barrier: 67.8 ± 0.6 kcal/mol
reaction energy: 36.1 ± 0.6 kcal/mol


reactant: CCSC(C)(C)C=N
product: CC(C)=CN.CC=S
barrier: 45.3 ± 0.6 kcal/mol
reaction energy: 24.3 ± 0.6 kcal/mol

reactant: CCSC(C)(C)C=N
product: C#N.CCSC(C)C
barrier: 99.9 ± 0.6 kcal/mol
reaction energy: 11.6 ± 0.6 kcal/mol


reactant: CCNCOC(C)CC
product: CCC(C)O.[CH]NCC
barrier: 61.7 ± 0.6 kcal/mol
reaction energy: 50.1 ± 0.6 kcal/mol

reactant: CCNCOC(C)CC
product: C/C=C\C.CCNCO
barrier: 75.9 ± 0.6 kcal/mol
reaction energy: 17.5 ± 0.6 kcal/mol

reactant: CCNCOC(C)CC
product: CC=N.CCC(C)OC
barrier: 82.3 ± 0.6 kcal/mol
reaction energy: 16.6 ± 0.6 kcal/mol

reactant: CCNCOC(C)CC
product: C.C=NCOC(C)CC
barrier: 89.6 ± 2.1 kcal/mol
reaction energy: 17.9 ± 0.6 kcal/mol

reactant: CCNCOC(C)CC
product: C.C/C=C/OCNCC
barrier: 119.8 ± 0.6 kcal/mol
reaction energy: 23.0 ± 0.6 kcal/mol


reactant: CCC(S)(S)/C(O)=N/O
product: CC[C@]1(S)S[C@@]1(O)NO
barrier: 31.1 ± 0.6 kcal/mol
reaction energy: 13.6 ± 0.6 kcal/mol

reactant: CCC(S)(S)/C(O)=N/O
product: CCC(S)(S)N=C=O.O
barrier: 40.5 ± 0.6 kcal/mol
reaction energy: -28.1 ± 0.6 kcal/mol

reactant: CCC(S)(S)/C(O)=N/O
product: CCC(=S)/C(O)=N/O.S
barrier: 47.0 ± 0.6 kcal/mol
reaction energy: 14.7 ± 0.6 kcal/mol

reactant: CCC(S)(S)/C(O)=N/O
product: CCC1(S)SNC1=O.O
barrier: 47.1 ± 0.7 kcal/mol
reaction energy: -16.5 ± 0.6 kcal/mol

reactant: CCC(S)(S)/C(O)=N/O
product: CCC(S)(S)C(=O)NO
barrier: 54.2 ± 0.6 kcal/mol
reaction energy: -4.7 ± 0.6 kcal/mol


reactant: CO/C(F)=C(\C)C(=O)O
product: C.C=C(C(=O)O)C(=O)F
barrier: 55.3 ± 2.1 kcal/mol
reaction energy: -7.2 ± 0.6 kcal/mol

reactant: CO/C(F)=C(\C)C(=O)O
product: CC(C)(C(=O)O)C(=O)F
barrier: 56.1 ± 2.1 kcal/mol
reaction energy: -32.2 ± 0.6 kcal/mol

reactant: CO/C(F)=C(\C)C(=O)O
product: C/C=C(/F)OC.O=C=O
barrier: 59.4 ± 0.6 kcal/mol
reaction energy: -2.4 ± 0.6 kcal/mol

reactant: CO/C(F)=C(\C)C(=O)O
product: CC(=C(O)O)C1(F)CO1
barrier: 69.0 ± 0.7 kcal/mol
reaction energy: 23.9 ± 0.6 kcal/mol

reactant: CO/C(F)=C(\C)C(=O)O
product: CC(=C=O)C(=O)O.CF
barrier: 70.9 ± 0.6 kcal/mol
reaction energy: 6.5 ± 0.6 kcal/mol


reactant: COC1C[SiH2]1.SCN1COC1
product: COC1C[SiH2]OCN(CS)C1
barrier: 35.4 ± 0.8 kcal/mol
reaction energy: -102.8 ± 0.8 kcal/mol